Calculated relative energies of isomers, kJ/mol (electronic energies, gas phase; best shapes found; ±3 kJ/mol)

| isomer | energy |
|---|---|
| CC/C(=N\C)C(C)/C(C)=N/C | 0 |
| CCC(=N\C)/C(C)=C(\C)NC | 23 |
| C=C(NC)/C(C)=C(/CC)NC | 27 |

| isomer | energy |
|---|---|
| C[C@@H]1CC[Si@H](ON)S1 | 0 |
| NOCC1CC[SiH2]S1 | 169 |
| NOC/C=C/C[SiH2]S | 236 |

| isomer | energy |
|---|---|
| C/C=N\C(=S)SSCC(C)O | 0 |
| CCN1OC(C)CSSC1=S | 92 |
| C=CCSSC(=S)N(O)CC | 131 |
| CCN(OC(C)C=S)C(=S)S | 183 |

| isomer | energy |
|---|---|
| C=NN=C=C(C)C(=O)C#N | 0 |
| C#[N+]/N=C/C(C)=C(\[O-])C#N | 54 |
| C=C([C]/N=N/C)C(=O)C#N | 76 |